Calculated reaction path (gas phase, electronic energies; ±2 kJ/mol)

C/C(N)=C(/C)C#CS → C/C(N)=C(/C)C1=CS1

Start (Å)
C -0.69 1.71 0.81
C -0.90 0.53 -0.09
N -2.19 0.40 -0.57
C 0.06 -0.39 -0.36
C -0.24 -1.56 -1.27
C 1.35 -0.29 0.22
C 2.46 -0.27 0.70
S 4.05 -0.13 1.24
H 0.34 1.78 1.13
H -0.96 2.63 0.30
H -1.33 1.62 1.70
H -2.71 1.25 -0.65
H -2.32 -0.22 -1.35
H -0.63 -1.23 -2.24
H -0.97 -2.23 -0.83
H 0.67 -2.12 -1.47
H 3.92 -0.84 2.37

Saddle point (Å), 164 kJ/mol above the start
C -0.64 1.68 0.88
C -0.86 0.47 0.04
N -2.17 0.23 -0.30
C 0.13 -0.39 -0.33
C -0.19 -1.60 -1.18
C 1.45 -0.16 0.06
C 2.63 -0.05 0.43
S 4.29 0.24 0.82
H 0.40 1.77 1.16
H -0.94 2.58 0.34
H -1.25 1.62 1.79
H -2.80 1.01 -0.25
H -2.35 -0.42 -1.05
H -0.61 -1.31 -2.15
H -0.91 -2.25 -0.69
H 0.71 -2.18 -1.37
H 3.03 -0.58 1.46

Product (Å), 73 kJ/mol from the start
C -0.49 1.74 0.82
C -0.71 0.59 -0.10
N -1.87 0.65 -0.84
C 0.18 -0.42 -0.26
C -0.04 -1.52 -1.28
C 1.39 -0.43 0.49
C 2.23 -0.73 1.40
S 3.21 0.24 0.23
H 0.54 1.79 1.16
H -0.73 2.67 0.31
H -1.13 1.67 1.70
H -2.60 1.24 -0.47
H -2.22 -0.22 -1.22
H -0.39 -1.11 -2.23
H -0.77 -2.25 -0.93
H 0.89 -2.04 -1.47
H 2.42 -1.23 2.34

Changing bonds at start, saddle and product (Å; atoms numbered as listed): S8–H17 1.34, 1.63, 2.69; C6–S8 2.90, 2.96, 1.96; C7–H17 2.29, 1.22, 1.07